Calculated relative energies of isomers, kcal/mol (gas phase, no zero-point energy; best shapes found; ±0.6 kcal/mol)

C=CC#CNB1OC1=C ≈ C=CC#CN=BC(C)=O < C#CC#CNBC(C)=O < C=C=CC1=NB1C(C)=O < C=C=C=C1NB1C(C)=O
0.0, 0.0, 11.2, 11.7, 29.7

N[C@@H]1SP2CS[C@H]1C2 < NC12CCP(CS1)S2 < CCP1CSC(=N)S1 < N=C1CCP(S)CS1 < N=C1CCP(CS)S1 < NC1=CCP(CS)S1 < NC1(S)CC=PCS1
0.0, 2.1, 10.6, 13.2, 14.3, 17.3, 37.0

C=NC(N)(O)Cl < CN(N)C(=O)Cl < CN(O)C(=N)Cl < CN1OC1(N)Cl < C[NH+]([O-])C(=N)Cl
0.0, 2.8, 32.6, 42.5, 56.0

CC1=[NH+]COC(C)[BH2-]1 < C[BH2-]C1=[NH+]COC1C < B[C@@]1(C)NCO[C@H]1C < [BH3-]CC1=[NH+]COC1C
0.0, 1.0, 6.3, 15.8

Cc1ccsc1C1CC1 < C=C/C=C(/C)C(=S)C=C < CC1=C2C=CCC(C1)S2 < CC1=CC2CCC=C1S2 < C[C@@]12[C]S[C@H]3CC[C@@H]1[C@H]32 < CC1=C2S[C@@H](C1)[C@@H]1C[C@H]21
0.0, 26.0, 35.0, 38.4, 43.5, 69.2

CCC(C#N)N=C(C)C < C/C=C/C(=N)N=C(C)C < C=C(C)N(C#N)CCC < C/C=C\C(=N)N=C(C)C < C=C(C)/N=C(/C=N)CC < C=C(C)N1C(=N)C1CC
0.0, 7.4, 10.1, 10.3, 15.4, 36.1